Calculated reaction energies (electronic energies, gas phase; products apart; closed-shell steps only; from a machine-learned potential, ±2 kJ/mol)

From S=C1C=NCC(Cl)C1

| product | reaction energy (kJ/mol) | kind |
|---|---|---|
| Cl.S=C1C=CCN=C1 | 46 | loss of hydrogen chloride |
| SC1=CN=CC(Cl)C1 | 12 | [1,5] hydrogen shift |
| SC1=CC(Cl)CN=C1 | 12 | [1,3] hydrogen shift |
| Cl[C@H]1C=N[C@@H]2S[C@@H]2C1 | 8 |  |
| SC1=C=NCC(Cl)C1 | 184 | [1,3] hydrogen shift |
| C=C(S)/C=N\C=C/Cl | 113 |  |
| CC(Cl)/C=N\C=C=S | 118 |  |

---

From CCC1=COCCC1(C)C

| product | reaction energy (kJ/mol) | kind |
|---|---|---|
| C=C.CCC(C=O)=C(C)C | 112 | retro-[4+2] cycloaddition |
| CCC1(C=O)CCC1(C)C | 26 | [1,3] shift of a group |
| C=C(CC)C(C)(C)CC=O | 32 |  |
| C.CCC1=COCC=C1C | 74 | loss of methane |

---

From CCC(C)(N)NC=N

| product | reaction energy (kJ/mol) | kind |
|---|---|---|
| CCC(C)=N.N=CN | 63 |  |
| CCC(C)([NH3+])/N=C\[NH-] | 159 | [1,3] hydrogen shift |
| CCC(C)(N)/N=C/N | 4 | [1,3] hydrogen shift |
| CCC(C)(N)/N=C\N | 4 |  |
| C#N.CCC(C)(N)N | 69 | loss of hydrogen cyanide |
| C/C=C(\C)NC=N.N | 76 | loss of ammonia |
| C.CCC(=N)NC=N | 42 | loss of methane |

---

From C=C1CC[Si](O)(S)S1

| product | reaction energy (kJ/mol) | kind |
|---|---|---|
| C=C1CC[Si](O)([S-])[SH+]1 | 100 | [1,3] hydrogen shift |
| CC1=[S+][Si](O)([S-])CC1 | 52 | [1,5] hydrogen shift |
| C=C1CC[Si]([O-])(S)[SH+]1 | 176 | [1,3] hydrogen shift |
| C=C1CC[Si]([O-])([SH2+])S1 | 192 | [1,3] hydrogen shift |
| CC1=[S+][Si]([O-])(S)CC1 | 132 | [1,5] hydrogen shift |
| C=C(CC)S[Si](O)=S | 60 |  |